[1,3] hydrogen shift, calculated reaction energy and barrier (gas phase, electronic energies; closed-shell steps only; machine-learned potential)

(reaction energy, barrier; kcal/mol)
- CCC1=NC[SiH2]C1OC → C/C=C1/NC[SiH2]C1OC: 8.1 ± 0.6, 67.2 ± 0.6
- NC(S)CCO → [NH3+]C([S-])CCO: 18.0 ± 0.4, 34.4 ± 0.4
- C/C=N/C(C)N(C)S → C=CNC(C)N(C)S: 4.4 ± 0.6, 71.0 ± 0.6
- C/C(Br)=N/C(C)C(=O)C#N → C=C(Br)NC(C)C(=O)C#N: 11.5 ± 0.7, 72.8 ± 0.7
- O=[N+]([O-])CCl → [O-]/[N+](O)=C\Cl: 12.6 ± 0.3, 62.4 ± 0.3
- CCC/C(=C/O)CC → CCCC(C=O)CC: -7.2 ± 0.3, 67.0 ± 0.3
- C=C(/C=C/N)CO → C=C(/[C-]=C/[NH3+])CO: 67.5 ± 0.5, 73.5 ± 0.5
- COC#CC(=S)CCN → COC#C/C(S)=C\CN: 5.2 ± 0.6, 58.7 ± 0.6
- COC/C=C1\CC=N1 → COCCC1=CC=N1: 31.1 ± 0.6, 84.0 ± 0.6
- O=C1NNC=CO1 → OC1=NNC=CO1: 9.9 ± 0.5, 48.4 ± 0.5